Calculated reactions, lowest barriers found (gas phase, electronic energies; relative to separate molecules; products apart, ions in contact; closed-shell steps only)

# CC(C)[C@H](N)[SiH2]C1=C(S)[C@H]1C

| product | barrier (eV) | reaction energy (eV) | kind |
|---|---|---|---|
| CCC(=C=S)[SiH2]C(N)C(C)C | 2.21 ± 0.03 | -1.15 ± 0.03 |  |
| C.CC(C)C(N)[SiH2]C1=CC1=S | 3.21 ± 0.03 | 0.52 ± 0.03 | loss of methane |
| CC(C)=C[SiH2]C1=C(S)C1C.N | 3.31 ± 0.03 | 0.41 ± 0.03 | loss of ammonia |

# O=COCOC(F)(F)F

| product | barrier (eV) | reaction energy (eV) | kind |
|---|---|---|---|
| C=O.O=COC(F)(F)F | 2.62 ± 0.03 | 0.88 ± 0.03 | loss of formaldehyde |
| OCOC(F)(F)F.[C-]#[O+] | 2.77 ± 0.03 | 0.27 ± 0.03 | loss of carbon monoxide |
| COC(F)(F)F.O=C=O | 3.61 ± 0.03 | -0.85 ± 0.03 | loss of carbon dioxide |
| O=COC(F)(F)F.[CH]O | 4.36 ± 0.03 | 3.35 ± 0.03 |  |

# FC1=C(Cl)CN1.FOC1=CCC1

| product | barrier (eV) | reaction energy (eV) | kind |
|---|---|---|---|
| F.FC1=C(Cl)C=[NH+]1.[O-]C1=CCC1 | 0.37 ± 0.09 | -1.71 ± 0.10 | loss of hydrogen fluoride |
| FOC1(C2(Cl)CN=C2F)CCC1 | 1.06 ± 0.04 | -1.98 ± 0.04 | addition |

# C/C(=N\CN)[C@H]1O[C@@H]1C

| product | barrier (eV) | reaction energy (eV) | kind |
|---|---|---|---|
| C=NC(=C)[C@H]1O[C@@H]1C.N | 2.02 ± 0.03 | 0.84 ± 0.03 | loss of ammonia |
| CC(=O)C/C(C)=N/CN | 2.48 ± 0.09 | -1.06 ± 0.03 |  |
| C=CC(O)/C(C)=N/CN | 2.72 ± 0.03 | -0.33 ± 0.03 |  |
| CCC(=O)/C(C)=N/CN | 2.78 ± 0.09 | -1.07 ± 0.03 |  |

# B[C@H]1CO[C@@H]1F.CC[SiH2]C#N

| product | barrier (eV) | reaction energy (eV) | kind |
|---|---|---|---|
| B[C@@H](C)[C@@H](F)O[Si@@H](C#N)CC | 2.56 ± 0.03 | -2.90 ± 0.03 |  |

# C[C@H]1CN2C[C@@](N)(C1)[C@@H](N)O2

| product | barrier (eV) | reaction energy (eV) | kind |
|---|---|---|---|
| C[C@H]1CN(O)C[C@](N)(C=N)C1 | 2.47 ± 0.03 | 0.30 ± 0.03 |  |
| C[C@H]1CN2C[C@@](N)(C1)C(=N)O2.[H][H] | 3.69 ± 0.03 | 0.88 ± 0.03 | loss of hydrogen |
| CC(C)CN1CC(=N)C(N)O1 | 4.56 ± 0.03 | 0.55 ± 0.03 |  |

# C#CC(=N)Cl.FCBr

| product | barrier (eV) | reaction energy (eV) | kind |
|---|---|---|---|
| N=C(Cl)/C(Br)=C\CF | 2.97 ± 0.09 | -1.61 ± 0.02 |  |
| N=C(Cl)/C(=C/F)CBr | 3.39 ± 0.03 | -1.94 ± 0.02 |  |
| C#CC(F)(Cl)NCBr | 3.50 ± 0.02 | -0.67 ± 0.02 |  |

# CC1(C)C=CS1.CCC(Cl)Br

| product | barrier (eV) | reaction energy (eV) | kind |
|---|---|---|---|
| C=CC(C)(C)SC(Cl)(Br)CC | 3.18 ± 0.09 | -0.65 ± 0.03 |  |
| CC1(C)SC[C@H]1CC[C@H](Cl)Br | 4.14 ± 0.04 | -1.12 ± 0.03 | addition |

# N=C=C=CC1CCNO1

| product | barrier (eV) | reaction energy (eV) | kind |
|---|---|---|---|
| C#CC=N.C1=CONC1 | 2.48 ± 0.03 | 0.85 ± 0.03 |  |
| N=C=C=CC(=O)CCN | 2.85 ± 0.03 | -1.68 ± 0.03 |  |
| N=C=C[C@H]1[C@@H]2CCN1O2 | 2.96 ± 0.03 | -0.07 ± 0.03 |  |
| N#C/C=C/C1CCNO1 | 3.02 ± 0.03 | -1.74 ± 0.03 |  |

# O=COCBr

| product | barrier (eV) | reaction energy (eV) | kind |
|---|---|---|---|
| C=O.O=CBr | 2.02 ± 0.02 | 1.09 ± 0.02 | loss of formaldehyde |
| CBr.O=C=O | 3.80 ± 0.02 | -0.96 ± 0.02 | loss of bromomethane |

# CP(C)COC=O

| product | barrier (eV) | reaction energy (eV) | kind |
|---|---|---|---|
| CP1(C)(C=O)CO1 | 2.05 ± 0.02 | 1.88 ± 0.02 |  |
| CP(C)C.O=C=O | 3.07 ± 0.02 | -0.98 ± 0.02 | loss of carbon dioxide |
| CP(C)CO.[C-]#[O+] | 3.09 ± 0.02 | 0.56 ± 0.02 | loss of carbon monoxide |
| CP1COC(O)C1 | 3.66 ± 0.02 | 0.28 ± 0.02 |  |
| CP(CO)CC=O | 3.78 ± 0.02 | 0.58 ± 0.02 |  |
| CP1COC(=O)C1.[H][H] | 4.52 ± 0.02 | 0.66 ± 0.02 | loss of hydrogen |
| CP(C)C=O.[CH]O | 4.56 ± 0.02 | 3.88 ± 0.02 |  |

# NC(=O)COC=O

| product | barrier (eV) | reaction energy (eV) | kind |
|---|---|---|---|
| N=C(O)COC=O | 2.10 ± 0.02 | 0.51 ± 0.02 | [1,3] hydrogen shift |
| NC(=O)CO.[C-]#[O+] | 2.40 ± 0.02 | 0.42 ± 0.02 | loss of carbon monoxide |
| O=C1COC(O)N1 | 2.63 ± 0.02 | 0.28 ± 0.02 |  |
| N=C1COC(O)O1 | 2.66 ± 0.02 | 0.84 ± 0.02 |  |
| N/C(O)=C\OC=O | 2.81 ± 0.02 | 1.09 ± 0.02 | [1,3] hydrogen shift |
| O=CNC(=O)CO | 2.97 ± 0.02 | 0.17 ± 0.02 |  |
| CC(N)=O.O=C=O | 3.55 ± 0.02 | -0.93 ± 0.02 | loss of carbon dioxide |
| COC=O.N=C=O | 3.69 ± 0.02 | 0.68 ± 0.02 | loss of isocyanic acid |